Calculated barriers for different R in [R]CC=N[OH2+] (loss of water) (gas phase, no zero-point energy; products in contact; lowest routes found)

R = trifluoromethyl: [OH2+]/N=C\CC(F)(F)F → O.[NH+]#CCC(F)(F)F

R,barrier / kcal/mol,reaction energy / kcal/mol
aminomethyl,7.2 ± 0.4,-53.6 ± 0.4
4-pyridyl,12.8 ± 0.7,-59.6 ± 0.7
cyano,19.0 ± 0.4,-42.0 ± 0.4
isopropenyl,14.1 ± 0.5,-46.0 ± 0.5
chloro,17.5 ± 0.4,-43.1 ± 0.4
trifluoromethyl,15.5 ± 0.6,-45.1 ± 0.6
2-thienyl,14.8 ± 0.6,-56.5 ± 0.6
ethynyl,17.9 ± 0.4,-42.9 ± 0.4
H,8.8 ± 0.3,-52.2 ± 0.3
difluoromethyl,16.6 ± 0.5,-43.2 ± 0.5
ethyl,6.8 ± 0.4,-53.4 ± 0.4
cyanomethyl,19.5 ± 0.5,-38.7 ± 0.5
4-aminophenyl,13.2 ± 0.8,-56.1 ± 0.8